Calculated reactions (electronic energies, gas phase; relative to separate molecules; products apart, ions in contact; closed-shell steps only)

C[C@H]1OCC[N:1]2C[C@@:2]12[CH3:3] → CC1OCC[NH:1]C[C:2]1=[CH2:3] (rearrangement): broken N1–C2, C3–H4; formed N1–H4; ΔE = -3 ± 1 kcal/mol; activation energy 70 ± 1 kcal/mol

C[C@@H]1[C@]2(C)CN2[CH2:3][CH2:2][O:1]1 → C[C@H]([C@]1(C)CN1[CH:3]=[CH2:2])[OH:1] (rearrangement): broken O1–C2, C3–H4; formed O1–H4; ΔE = 5 ± 1 kcal/mol; activation energy 85 ± 1 kcal/mol

C[C@@]12CN1C[CH2:3][O:2][C@@H:1]2C → CC1([CH2:1]C)CN1C[CH:3]=[O:2] (rearrangement): broken C1–O2, C3–H4; formed C1–H4; ΔE = 4 ± 1 kcal/mol; activation energy 88 ± 2 kcal/mol

C[C@H:1]1OCC[N:2]2C[C@@:3]12C → C[C:1]1=[C:3](C)C[NH:2]CCO1 (rearrangement): broken C1–H4, N2–C3; formed N2–H4; ΔE = -9 ± 1 kcal/mol; activation energy 88 ± 1 kcal/mol

---

CC([O:3][C:1](C)=[NH:2])=[C:4](C)C → CC(=[O:3])[CH:4](C)C.C[C:1]#[N:2] (fragmentation): broken C1–O3, N2–H5; formed C4–H5; ΔE = -3 ± 1 kcal/mol; activation energy 35 ± 1 kcal/mol

CC(=[NH:1])[O:2][C:3](=C(C)C)[CH3:4] → CC(C)=[C:3]=[CH2:4].CC([NH2:1])=[O:2] (fragmentation): broken O2–C3, C4–H5; formed N1–H5; ΔE = 17 ± 1 kcal/mol; activation energy 56 ± 1 kcal/mol

CC(=C(C)[CH3:3])[O:2][C:1](C)=N → CC(C(C)=[CH2:3])=[O:2].C[CH:1]=N (fragmentation): broken C1–O2, C3–H4; formed C1–H4; ΔE = 16 ± 1 kcal/mol; activation energy 69 ± 1 kcal/mol

CC(=[C:3](C)O[C:1](C)=[NH:2])[CH3:4] → CC([C@@:3]1(C)O[C@H:1](C)[NH:2]1)=[CH2:4] (rearrangement): broken C4–H5; formed C1–H5, N2–C3; ΔE = 18 ± 1 kcal/mol; activation energy 71 ± 1 kcal/mol

CC(=N)[O:1][C:2](=C(C)C)[CH3:3] → CC(=N)[OH:1].CC(C)=[C:2]=[CH2:3] (fragmentation): broken O1–C2, C3–H4; formed O1–H4; ΔE = 27 ± 1 kcal/mol; activation energy 77 ± 1 kcal/mol

CC(O[C:1](C)=[NH:2])=C(C)[CH3:3] → CC1=C(C)[CH2:3][C:1](C)([NH2:2])O1 (rearrangement): broken C3–H4; formed C1–C3, N2–H4; ΔE = -11 ± 1 kcal/mol; activation energy 91 ± 1 kcal/mol

---

COC[O:3][NH:2][CH2:1]C → COC[OH:3].C[CH:1]=[NH:2] (fragmentation): broken C1–H4, N2–O3; formed O3–H4; ΔE = -23 ± 1 kcal/mol; activation energy 57 ± 1 kcal/mol

COCO[NH:3][CH2:2][CH3:1] → COCO[NH2:3].[CH2:1]=[CH2:2] (loss of ethylene): broken C1–H4, C2–N3; formed N3–H4; ΔE = 24 ± 1 kcal/mol; activation energy 78 ± 1 kcal/mol

COC[O:4][NH:3][CH2:2][CH3:1] → COC[O:4][CH2:2][NH:3][CH3:1] (rearrangement): broken C1–C2, N3–O4; formed C1–N3, C2–O4; ΔE = -26 ± 1 kcal/mol; activation energy 88 ± 1 kcal/mol

---

NC1=[N:1][C@H](O)[C@:2](N)([OH:3])[O:4]1 → NC([NH:1]C(O)[C:2](N)=[O:3])=[O:4] (rearrangement): broken C2–O4, O3–H5; formed N1–H5; ΔE = -25 ± 1 kcal/mol; activation energy 17 ± 1 kcal/mol

NC1=N[C@H](O)[C@@:1](O)([NH2:2])[O:3]1 → N/C(=N/C(O)[C:1](O)=[NH:2])[OH:3] (rearrangement): broken C1–O3, N2–H4; formed O3–H4; ΔE = 5 ± 1 kcal/mol; activation energy 32 ± 1 kcal/mol

NC1=[N:1][C@H]([OH:2])[C@](N)(O)O1 → N[C@@]1(O)OC(=[NH2+])[NH:1][C@@H]1[O-:2] ([1,3] hydrogen shift): broken O2–H3; formed N1–H3; ΔE = 19 ± 1 kcal/mol; activation energy 41 ± 1 kcal/mol

N[C@@]1(O)OC([NH2:1])=[N:2][C@@H]1O → N[C@@]1(O)OC(=[NH:1])[NH:2][C@@H]1O ([1,3] hydrogen shift): broken N1–H3; formed N2–H3; ΔE = 4 ± 1 kcal/mol; activation energy 60 ± 1 kcal/mol

---

C(=[CH2:1])[CH:2]1COC(=[CH2:3])[NH:4]1 → C1=[CH:2]COC(=[NH:4])[CH2:3][CH2:1]1 ([3,3] sigmatropic shift): broken C2–N4; formed C1–C3; ΔE = -13 ± 1 kcal/mol; activation energy 37 ± 1 kcal/mol

C=CC1COC(=[CH2:1])[NH:2]1 → C=CC1COC([CH3:1])=[N:2]1 ([1,3] hydrogen shift): broken N2–H3; formed C1–H3; ΔE = -14 ± 1 kcal/mol; activation energy 64 ± 1 kcal/mol

C=CC1C[O:1][C:2](=C)[NH:3]1 → C=CC(C[OH:1])[N:3]=[C:2]=C (rearrangement): broken O1–C2, N3–H4; formed O1–H4; ΔE = 19 ± 1 kcal/mol; activation energy 79 ± 1 kcal/mol

---

C=[C:1]=C(C#N)/C=N\[CH3:2] → C=[CH:1]/C(C#N)=C\N=[CH2:2] ([1,5] hydrogen shift): broken C2–H3; formed C1–H3; ΔE = -21 ± 1 kcal/mol; activation energy 23 ± 1 kcal/mol

N#CC(=[C:2]=[CH2:1])/[CH:3]=N\[CH3:4] → N#CC1=[C:2]([CH3:1])[CH:3]1N=[CH2:4] (rearrangement): broken C4–H5; formed C1–H5, C2–C3; ΔE = 10 ± 1 kcal/mol; activation energy 51 ± 1 kcal/mol

C/[N:2]=C\C(=C=[CH2:1])C#N → C[NH:2]/C=C(\C#N)C#[CH:1] ([1,5] hydrogen shift): broken C1–H3; formed N2–H3; ΔE = -7 ± 1 kcal/mol; activation energy 87 ± 1 kcal/mol

---

C[CH2:1][C:2](C)(CC(N)=O)[Cl:3] → C/[CH:1]=[C:2](/C)CC(N)=O.[ClH:3] (loss of hydrogen chloride): broken C1–H4, C2–Cl3; formed Cl3–H4; ΔE = 19 ± 1 kcal/mol; activation energy 44 ± 1 kcal/mol

C[CH2:1][C:2](C)(CC(N)=O)[Cl:3] → C/[CH:1]=[C:2](\C)CC(N)=O.[ClH:3] (loss of hydrogen chloride): broken C1–H4, C2–Cl3; formed Cl3–H4; ΔE = 19 ± 1 kcal/mol; activation energy 45 ± 1 kcal/mol

CCC(C)(Cl)CC([NH2:1])=[O:2] → CCC(C)(Cl)CC(=[NH:1])[OH:2] ([1,3] hydrogen shift): broken N1–H3; formed O2–H3; ΔE = 12 ± 1 kcal/mol; activation energy 46 ± 1 kcal/mol

CCC(C)(Cl)[CH2:1]C(N)=[O:2] → CCC(C)(Cl)/[CH:1]=C(\N)[OH:2] ([1,3] hydrogen shift): broken C1–H3; formed O2–H3; ΔE = 23 ± 1 kcal/mol; activation energy 62 ± 1 kcal/mol

CCC(C)(Cl)[CH2:1][C:2](=O)[NH2:3] → CCC(C)(Cl)[CH:1]=[C:2]=O.[NH3:3] (loss of ammonia): broken C1–H4, C2–N3; formed N3–H4; ΔE = 39 ± 1 kcal/mol; activation energy 82 ± 1 kcal/mol

CCC(C)(Cl)[CH2:1][C:2](=O)[NH2:3] → CCC(C)(Cl)[CH3:1].O=[C:2]=[NH:3] (loss of isocyanic acid): broken C1–C2, N3–H4; formed C1–H4; ΔE = 15 ± 1 kcal/mol; activation energy 89 ± 1 kcal/mol

---

O=NC1=[C:2]=C([NH2:1])CC=N1 → O=NC1=[CH:2]C(=[NH:1])CC=N1 ([1,3] hydrogen shift): broken N1–H3; formed C2–H3; ΔE = -40 ± 2 kcal/mol; activation energy 28 ± 2 kcal/mol

NC1=[C:1]=C(N=O)N=C[CH2:2]1 → Nc1[cH:1]c(N=O)nc[cH:2]1 ([1,3] hydrogen shift): broken C2–H3; formed C1–H3; ΔE = -71 ± 2 kcal/mol; activation energy 42 ± 2 kcal/mol

N[C:1]1=C=C(N=O)N=C[CH2:2]1 → N[C:1]#C/C(N=O)=N\C=[CH2:2] (ring opening): broken C1–C2; ΔE = -1 ± 2 kcal/mol; activation energy 48 ± 2 kcal/mol

---

C[C:3](C#CF)=[NH:4].Cl[C:1]1=N[NH:2]CO1 → C[C@:3](C#CF)([C@@:1]1(Cl)N=[N:2]CO1)[NH2:4] (addition): broken N2–H5; formed C1–C3, H5–N4; ΔE = -22 ± 1 kcal/mol; activation energy 27 ± 1 kcal/mol

CC(=N)[C:3]#[C:4]F.Cl[C:1]1=N[NH:2]CO1 → CC(=N)/[C:3]([C:1]1(Cl)N=[N:2]CO1)=[CH:4]\F (addition): broken N2–H5; formed C1–C3, H5–C4; ΔE = -56 ± 1 kcal/mol; activation energy 29 ± 1 kcal/mol

CC(=N)[C:3]#[C:4]F.Cl[C:1]1=N[NH:2]CO1 → CC(=N)/[CH:3]=[C:4](\F)[C:1]1(Cl)N=[N:2]CO1 (addition): broken N2–H5; formed C1–C4, H5–C3; ΔE = -57 ± 1 kcal/mol; activation energy 31 ± 1 kcal/mol

C[C:2](C#CF)=[NH:3].ClC1=N[NH:1]CO1 → C[C:2](C#CF)([N:1]1COC(Cl)=N1)[NH2:3] (addition): broken N1–H4; formed N1–C2, H4–N3; ΔE = -17 ± 1 kcal/mol; activation energy 47 ± 1 kcal/mol

---

CC([OH:1])[PH:2]C(CS)=[O:3] → CC([OH:1])/[P:2]=C(/CS)[OH:3] (rearrangement): broken O1–H4, P2–H5; formed O1–H5, O3–H4; ΔE = 4 ± 1 kcal/mol; activation energy 44 ± 1 kcal/mol

C[CH:1]([OH:2])[PH:3]C(=O)CS → C/[CH:1]=[P:3]/C(=O)CS.[OH2:2] (loss of water): broken C1–O2, P3–H4; formed O2–H4; ΔE = 13 ± 1 kcal/mol; activation energy 48 ± 1 kcal/mol

CC(O)[PH:1][C:2](CS)=[O:3] → C[C@@H](O)[P:1]1[C@H:2](CS)[O:3]1 (rearrangement): broken P1–H4; formed P1–O3, C2–H4; ΔE = 6 ± 1 kcal/mol; activation energy 67 ± 2 kcal/mol

CC(O)PC(=[O:1])[CH2:2]S → CC(O)P/C([OH:1])=[CH:2]\S ([1,3] hydrogen shift): broken C2–H3; formed O1–H3; ΔE = 12 ± 1 kcal/mol; activation energy 67 ± 1 kcal/mol

O=C(CS)P[CH:2]([CH3:1])[OH:3] → O=C(CS)P[CH:2]=[O:3].[CH4:1] (loss of methane): broken C1–C2, O3–H4; formed C1–H4; ΔE = 15 ± 1 kcal/mol; activation energy 98 ± 1 kcal/mol

---

COC[CH:1]([Br:2])[CH2:3]N → COC[CH2:1][CH:3]=[NH2+].[Br-:2] (loss of bromide): broken C1–Br2, C3–H4; formed C1–H4; ΔE = 4 ± 1 kcal/mol; activation energy 48 ± 1 kcal/mol

COC[CH:1]([Br:2])[CH2:3]N → COC/[CH:1]=[CH:3]/N.[BrH:2] (loss of hydrogen bromide): broken C1–Br2, C3–H4; formed Br2–H4; ΔE = 17 ± 1 kcal/mol; activation energy 56 ± 1 kcal/mol

COC[CH:1](Br)C[NH2:2] → COC[C-:1](Br)C[NH3+:2] ([1,3] hydrogen shift): broken C1–H3; formed N2–H3; ΔE = 58 ± 1 kcal/mol; activation energy 64 ± 1 kcal/mol

NCC(Br)[CH2:3][O:2][CH3:1] → NCC(Br)[CH3:3].[CH2:1]=[O:2] (loss of formaldehyde): broken C1–H4, O2–C3; formed C3–H4; ΔE = 7 ± 1 kcal/mol; activation energy 89 ± 2 kcal/mol

COC[CH:1](Br)[CH2:2][NH2:3] → COC[CH2:1]Br.[CH2:2]=[NH:3] (fragmentation): broken C1–C2, N3–H4; formed C1–H4; ΔE = 24 ± 1 kcal/mol; activation energy 106 ± 1 kcal/mol

---

CC(=[CH2:1])[C@@:2]1(C)CN[C@H:3]1[OH:4] → CC([CH3:1])=[C:2](C)CN[CH:3]=[O:4] (rearrangement): broken C2–C3, O4–H5; formed C1–H5; ΔE = -25 ± 1 kcal/mol; activation energy 32 ± 1 kcal/mol

C=C(C)[C@@]1(C)C[NH:1][C@H:2]1[OH:3] → C=C(C)C(C)(C[NH2:1])[CH:2]=[O:3] (rearrangement): broken N1–C2, O3–H4; formed N1–H4; ΔE = -9 ± 1 kcal/mol; activation energy 39 ± 1 kcal/mol

CC(=[CH2:1])[C@@:2]1(C)C[NH:3][C@H:4]1O → CC([CH3:1])=[C:2](C)C/[N:3]=[CH:4]/O (rearrangement): broken C2–C4, N3–H5; formed C1–H5; ΔE = -13 ± 1 kcal/mol; activation energy 48 ± 1 kcal/mol

C=C(C)[C@@]1(C)C[NH:1][C@H:2]1[OH:3] → C=C(C)C1(C)C[N:1]=[CH:2]1.[OH2:3] (loss of water): broken N1–H4, C2–O3; formed O3–H4; ΔE = 16 ± 1 kcal/mol; activation energy 60 ± 1 kcal/mol

C=C(C)[C@@:1]1(C)[CH2:2][NH:3][C@H:4]1O → C=C(C)[C:1](C)=[CH2:2].O[CH:4]=[NH:3] (retro-[2+2] cycloaddition): broken C1–C4, C2–N3; ΔE = 1 ± 1 kcal/mol; activation energy 70 ± 2 kcal/mol

C=C(C)[C@@:1]1(C)CN[C@H:2]1[OH:3] → C=C(C)[CH:1](C)CN[CH:2]=[O:3] (rearrangement): broken C1–C2, O3–H4; formed C1–H4; ΔE = -26 ± 1 kcal/mol; activation energy 76 ± 1 kcal/mol